Loss of methanethiol, calculated reaction energy (electronic energies, gas phase; products apart; closed-shell steps only; ±0.02 eV)

(reaction energy; eV)
CSC(O)/N=C(/C)N>>CC(=N)/N=C/O.CS  0.74
CSC(O)/N=C(/C)N>>CC(=N)/N=C\O.CS  0.48
C=CC(N)(CO)SC>>C=CC(=N)CO.CS  0.67
CSN(O)C(C)(C)C>>CC(C)(C)N=O.CS  0.60
CCC[C@H](SC)[C@@H]([SiH3])OC>>CCC/C=C(/[SiH3])OC.CS  0.71